Calculated barriers for different R in [R]C1NC(=O)NC1=O (electronic energies, gas phase; closed-shell steps only; lowest routes found; from a machine-learned potential, ±0.7 kcal/mol)

R = acetyl: CC(=O)C1NC(=O)NC1=O → CC(=O)C(=C=O)NC(N)=O

barrier, kcal/mol
O=C1NC(=O)C(CCl)N1 → NC(=O)NC(=C=O)CCl: 89
CC(=O)C1NC(=O)NC1=O → CC(=O)C(=C=O)NC(N)=O: 84
O=C1NC(=O)[C@H]([C@H]2CO2)N1 → NC(=O)NC(=C=O)C1CO1: 90
O=C1NC(=O)C(F)N1 → NC(=O)NC(F)=C=O: 96
COCC1NC(=O)NC1=O → COCC(=C=O)NC(N)=O: 91
O=C1NC(=O)C(Oc2ccccc2)N1 → NC(=O)NC(=C=O)Oc1ccccc1: 93
CC(=O)CC1NC(=O)NC1=O → CC(=O)CC(=C=O)NC(N)=O: 95
O=C1NC(=O)C([SiH3])N1 → NC(=O)NC([SiH3])=C=O: 86
COC1NC(=O)NC1=O → COC(=C=O)NC(N)=O: 93
O=C1NC(=O)C(C2CCC2)N1 → NC(=O)NC(=C=O)C1CCC1: 90
O=C1NC(=O)C(Br)N1 → NC(=O)NC(Br)=C=O: 93
O=C1NC(=O)C(B(O)O)N1 → NC(=O)NC(=C=O)B(O)O: 84
CC1NC(=O)NC1=O → CC(=C=O)NC(N)=O: 90